Computed reactions, easiest found (gas phase, electronic energies; products apart; closed-shell steps only; machine-learned potential)

From COC(C)(N)COCO
* C=O.COC(C)(N)CO, activation energy 48.6 ± 0.6 kcal/mol, energy change +15.5 ± 0.6 kcal/mol  (loss of formaldehyde)
* CC(=N)COCO.CO, activation energy 53.5 ± 0.6 kcal/mol, energy change +14.1 ± 0.6 kcal/mol  (loss of methanol)
* C=C(COCO)OC.N, activation energy 75.9 ± 0.6 kcal/mol, energy change +18.6 ± 0.6 kcal/mol  (loss of ammonia)
* CO.COC(C)(N)C=O, activation energy 78.1 ± 0.6 kcal/mol, energy change +13.0 ± 0.6 kcal/mol  (loss of methanol)
* COC(C)=N.COCO, activation energy 89.0 ± 0.6 kcal/mol, energy change +9.2 ± 0.6 kcal/mol

* * *

From COC(=O)C(C)(N)C#N
* CO[C@@]1(O)N[C@]1(C)C#N, activation energy 66.5 ± 0.6 kcal/mol, energy change +33.3 ± 0.6 kcal/mol
* COC(=O)N=C=C(C)N, activation energy 84.3 ± 0.7 kcal/mol, energy change +27.7 ± 0.6 kcal/mol  ([1,3] shift of a group)
* COC(=O)C1(N)CC1=N, activation energy 116.9 ± 0.7 kcal/mol, energy change +34.1 ± 0.6 kcal/mol

* * *

From CC(N)(C#N)CN
* C=N.CC(N)=C=N, activation energy 60.6 ± 0.5 kcal/mol, energy change +54.8 ± 0.5 kcal/mol
* CC([NH3+])(C#N)[CH-]N, activation energy 72.8 ± 0.5 kcal/mol, energy change +67.7 ± 0.5 kcal/mol  ([1,3] hydrogen shift)
* C=C(C#N)CN.N, activation energy 73.0 ± 0.5 kcal/mol, energy change +18.4 ± 0.5 kcal/mol  (loss of ammonia)
* CC1(N)CNC1=N, activation energy 87.8 ± 0.5 kcal/mol, energy change +14.9 ± 0.5 kcal/mol
* CC(=N)C#N.CN, activation energy 108.0 ± 0.5 kcal/mol, energy change +24.3 ± 0.5 kcal/mol  (loss of methylamine)

* * *

From OC1=NC(F)NC1
* F.OC1=NC=NC1, activation energy 37.7 ± 0.5 kcal/mol, energy change +8.5 ± 0.5 kcal/mol  (loss of hydrogen fluoride)
* O=C1CNC(F)N1, activation energy 42.2 ± 0.5 kcal/mol, energy change -12.1 ± 0.5 kcal/mol  ([1,3] hydrogen shift)
* OC1(F)CNC=N1, activation energy 42.2 ± 0.5 kcal/mol, energy change -1.8 ± 0.5 kcal/mol  ([1,3] shift of a group)
* N=C(O)C/N=C/F, activation energy 82.0 ± 0.5 kcal/mol, energy change +10.9 ± 0.5 kcal/mol
* CNC(F)N=C=O, activation energy 84.2 ± 0.5 kcal/mol, energy change +1.5 ± 0.5 kcal/mol
* C=NC(F)/N=C/O, activation energy 85.4 ± 0.5 kcal/mol, energy change +20.9 ± 0.5 kcal/mol

* * *

From COCC(N)(C#N)COC(F)(F)F
* COCC(N)(C#N)CF.O=C(F)F, activation energy 72.9 ± 0.9 kcal/mol, energy change +10.8 ± 0.9 kcal/mol
* C.N#CC(N)(C=O)COC(F)(F)F, activation energy 90.5 ± 2.2 kcal/mol, energy change +3.0 ± 0.9 kcal/mol  (loss of methane)

* * *

From CN1NC12CSC2=S
* C=NNC1=C(S)SC1, activation energy 37.7 ± 0.6 kcal/mol, energy change +1.5 ± 0.6 kcal/mol
* C/N=C1/CSC(=S)N1, activation energy 45.6 ± 2.1 kcal/mol, energy change -59.1 ± 0.6 kcal/mol
* C=C1NN1C.S=C=S, activation energy 60.9 ± 2.1 kcal/mol, energy change +11.9 ± 0.6 kcal/mol  (retro-[2+2] cycloaddition)
* C[N+]#S1=C([S-])C(=N)C1, activation energy 65.0 ± 0.6 kcal/mol, energy change +23.9 ± 0.6 kcal/mol
* CN1NC1(C=S)C=S, activation energy 81.1 ± 0.6 kcal/mol, energy change +16.4 ± 0.6 kcal/mol
* CN1N=C1CSC=S, activation energy 88.3 ± 2.1 kcal/mol, energy change +18.6 ± 0.6 kcal/mol
* CSC(=S)C1=NN1C, activation energy 91.3 ± 2.1 kcal/mol, energy change +17.4 ± 0.6 kcal/mol